Computed reactions, easiest found (gas phase, no zero-point energy; products apart, ions in contact; closed-shell steps only; ±0.6 kcal/mol)

From CC1=C[C@H](O)C[C@H]1C
1. CC1=C(C)CC=C1.O; activation energy 63 kcal/mol, ΔE +8 kcal/mol
2. CC1=CC=CC1C.O; activation energy 65 kcal/mol, ΔE +10 kcal/mol
3. C[C@@H]1CC=C[C@@]1(C)O; activation energy 66 kcal/mol, ΔE 0 kcal/mol
4. C=C1C=CCC1C.O; activation energy 82 kcal/mol, ΔE +12 kcal/mol
5. C=C(C)C(C)CC=O; activation energy 85 kcal/mol, ΔE +10 kcal/mol
6. C/C(=C/C=O)C(C)C; activation energy 87 kcal/mol, ΔE +7 kcal/mol

---

From CC(=O)CC(O)[N+](=O)[O-]
1. CC(=O)CC=O.O=NO; activation energy 27 kcal/mol, ΔE +14 kcal/mol
2. CC(=O)/C=C\O.O=NO; activation energy 34 kcal/mol, ΔE +8 kcal/mol
3. CC(O)(CC=O)[N+](=O)[O-]; activation energy 45 kcal/mol, ΔE +4 kcal/mol
4. CC(=O)CC(O)ON=O; activation energy 45 kcal/mol, ΔE -2 kcal/mol
5. CC(=O)C[C]O.O=NO; activation energy 55 kcal/mol, ΔE +63 kcal/mol
6. CC(=O)C/C(O)=[N+](/[O-])O; activation energy 69 kcal/mol, ΔE +11 kcal/mol

---

From CC(=C=C(N)S)NN
1. CC(=C=C(N)[S-])[NH2+]N; activation energy 27 kcal/mol, ΔE +18 kcal/mol
2. C/C(C#CN)=[NH+]\N.[SH-]; activation energy 31 kcal/mol, ΔE +24 kcal/mol
3. C/C(=C/C(N)=S)NN; activation energy 32 kcal/mol, ΔE -39 kcal/mol
4. CC(/C=C(/N)S)=N\N; activation energy 39 kcal/mol, ΔE -26 kcal/mol

---

From O=C(O)CCC(=O)CC(O)Cl
1. C=C(O)CCC(=O)O.O=CCl; activation energy 36 kcal/mol, ΔE +21 kcal/mol
2. Cl.O=CCC(=O)CCC(=O)O; activation energy 36 kcal/mol, ΔE +11 kcal/mol
3. Cl.O=C(O)CCC(=O)/C=C/O; activation energy 45 kcal/mol, ΔE +15 kcal/mol
4. OC(Cl)CC1=CCC(O)(O)O1; activation energy 48 kcal/mol, ΔE +15 kcal/mol
5. O=C1CC[C@](O)(C[C@H](O)Cl)O1; activation energy 48 kcal/mol, ΔE -4 kcal/mol
6. OC1=CC[C@](O)(C[C@@H](O)Cl)O1; activation energy 51 kcal/mol, ΔE +23 kcal/mol
7. OC1=CC[C@](O)(C[C@H](O)Cl)O1; activation energy 53 kcal/mol, ΔE +22 kcal/mol
8. CCC(=O)CC(O)Cl.O=C=O; activation energy 76 kcal/mol, ΔE -5 kcal/mol